Isomers by computed energy, kJ/mol (gas phase, electronic energies; best shapes found; ±2 kJ/mol)

C=NC(Cl)C(N)=O  0
N/C(O)=C/N=C/Cl  38
N[C@@]1(O)C=N[C@@H]1Cl  111

---

NC1CCC(=O)N1  0
N=CCCC(N)=O  36
CCC(=O)NC=N  39
NC1CCC(O)=N1  45
N/C=C/CC(N)=O  50
N=C(N)CCC=O  78
N=CCCC(=N)O  83
NC1CC=C(O)N1  110

---

C#C/C(=C\C)[SiH](C)C  0
C=C1[C@]2(CC)C[Si@]12C  73
C#C[C@@]1(CC)C[Si@@H]1C  97
CCC1=C=C[SiH](C)C1  97

---

C[C@@H]1CO[C@@H]([C@@H](C)N)P1  0
C/C(N)=C/OCC(C)P  66
C[C@@H](N)[C@@H]1OC[C@]1(C)P  87

---

C/C=C1\C(CC)=CCC1C  0
C=C=C(CC)/C(=C\C)CC  128
C=CC1(CC)C(C)=C1CC  194

---

O=C1CCCC(O)N1  0
O=C1CCC(CO)N1  23
NC1CCC(=O)OC1  52
OCC1CCC(O)=N1  65
CCC(CO)N=C=O  69
NC(=O)CC/C=C/O  70
O[C@@]12CC[C@@H](CO1)N2  97
OCC1CC=C(O)N1  132
NC(CO)CC=C=O  173

---

C=CC1=CC(=O)SC1  0
C=C1CC(=S)OC1=C  84
C=C=C1CSC(=O)C1  89
C#CC(=C)CC(=O)S  171
C=C=C(C=S)CC=O  192
C#C[C@@]12CS[C@]1(O)C2  278
C=C1OCC#CCS1  310
C=C1O[C@@]23C[C@@]12CS3  358

---

C/C=C(\C)C(=O)C1CC1  0
C=C/C=C(O)/C(C)=C/C  11
C[C@@H]1C(=O)C2(CC2)[C@H]1C  19

---

CCC(C=O)C(C)(C)CC  0
CC/C(=C/O)C(C)(C)CC  38
CC[C@@]1(CO)[C@H](C)C1(C)C  64
CCC(C)(C)[C@@H]1[C@H](C)[C@H]1O  79

---

CC/C=C(\O)C(=N)SN  0
CC/C=C\C(=N\O)SN  147
CCC=C=C(NO)SN  255
CC/C=C(/[C]NO)[NH2+][S-]  377